Computed reactions and barriers (gas phase, no zero-point energy; relative to separate molecules; closed-shell steps only; ±0.8 kcal/mol)

C=[CH:4]C=[CH2:3].CS[C:1](CCC#N)=[O:2]>>C=[C:4]=C[CH2:3][O:2][CH:1](CCC#N)SC
broken C4-H5; formed C1-H5, O2-C3
barrier 63.5 kcal/mol, ΔE = +20.5 kcal/mol

C=C[CH:3]=C.CS[C:1](CCC#N)=[O:2]>>C=C[C:3](=C)[C:1](CCC#N)(SC)[OH:2]
broken C3-H4; formed C1-C3, O2-H4
barrier 82.0 kcal/mol, ΔE = -0.4 kcal/mol